Calculated reactions and barriers (gas phase, no zero-point energy; products apart; closed-shell steps only; ±2 kJ/mol)

O=[C:2](/N=[CH:3]/CO)[CH2:1]C=[O:4] → O=[C:2]=N[CH:3](CO)[O:4]C=[CH2:1] ([3,3] sigmatropic shift): broken C1-C2; formed C3-O4; Ea = 116 kJ/mol   reaction energy +8 kJ/mol

O=C[CH2:1]C(/N=C/CO)=[O:2] → O=C/[CH:1]=C(\N=C\CO)[OH:2] ([1,3] hydrogen shift): broken C1-H3; formed O2-H3; Ea = 239 kJ/mol   reaction energy +37 kJ/mol

O=C(/N=C/CO)[CH2:1]C=[O:2] → O=C(/N=C/CO)/[CH:1]=C/[OH:2] ([1,3] hydrogen shift): broken C1-H3; formed O2-H3; Ea = 258 kJ/mol   reaction energy +12 kJ/mol

O=CCC(=O)/[N:1]=C/[CH2:2]O → O=CCC(=O)[NH:1]/C=[CH:2]/O ([1,3] hydrogen shift): broken C2-H3; formed N1-H3; Ea = 292 kJ/mol   reaction energy -30 kJ/mol

O=[C:2](/N=C\c1occ[cH:3]1)[CH3:1] → O=[C:2]=N/C=C1/OC=C[CH:3]1[CH3:1] ([1,5] shift of a group): broken C1-C2; formed C1-C3; Ea = 281 kJ/mol   reaction energy +26 kJ/mol

O=[C:2](N=[CH2:3])[CH2:1][OH:4] → O=[C:2]=N[CH3:3].[CH2:1]=[O:4] (loss of formaldehyde): broken C1-C2, O4-H5; formed C3-H5; Ea = 209 kJ/mol   reaction energy +25 kJ/mol

C=N[C:1](C[OH:3])=[O:2] → C=N[C:1]1([OH:2])C[O:3]1 (rearrangement): broken O3-H4; formed C1-O3, O2-H4; Ea = 220 kJ/mol   reaction energy +99 kJ/mol

N(C([CH2:1][OH:4])=[O:2])=[CH2:3] → N(=C(/[CH:1]=[O:4])[OH:2])/[CH3:3] (rearrangement): broken C1-H5, O4-H6; formed O2-H6, C3-H5; Ea = 226 kJ/mol   reaction energy +1 kJ/mol

O=C(C[OH:3])[N:1]=[CH2:2] → O=C1C[O:3][CH2:2][NH:1]1 (rearrangement): broken O3-H4; formed N1-H4, C2-O3; Ea = 244 kJ/mol   reaction energy -63 kJ/mol

C=NC([CH2:1]O)=[O:2] → C=N/C(=[CH:1]\O)[OH:2] ([1,3] hydrogen shift): broken C1-H3; formed O2-H3; Ea = 296 kJ/mol   reaction energy +72 kJ/mol